Calculated reactions (electronic energies, gas phase; machine-learned potential)

From CN(C)PC1(C)NO1
* CC(=N)OPN(C)C, Ea = 127 ± 9 kJ/mol
* C/C(NO)=P\N(C)C, Ea = 210 ± 2 kJ/mol
* C/C(NO)=P/N(C)C, Ea = 222 ± 2 kJ/mol
* C/C(ON)=P\N(C)C, Ea = 237 ± 3 kJ/mol